Calculated barriers (gas phase, no zero-point energy; relative to separate molecules; closed-shell steps only)

CCC(C)(F)C#CCl
→ C=C(C#CCl)CC.F: Ea = 242 ± 2 kJ/mol
→ C=C.CC(F)=C=CCl: Ea = 246 ± 2 kJ/mol
→ C/C=C(\C)C#CCl.F: Ea = 251 ± 2 kJ/mol
→ CCC(C)=C=C(F)Cl: Ea = 255 ± 2 kJ/mol
→ CCC(Cl)=C=C(C)F: Ea = 345 ± 9 kJ/mol
→ C#CCl.C=C(F)CC: Ea = 411 ± 2 kJ/mol

---

C[C@@]12C=N[C@@H]1C2.N[C@@]12CS[C@@H]1C2
→ C[C@]12C[C@H]1N[C@@H]2N[C@@]12CS[C@@H]1C2: Ea = 166 ± 4 kJ/mol

---

C=C(F)C[C@@H](C)[C@H](C)NC
→ C[C@@H]1C[C@](C)(F)N(C)[C@H]1C: Ea = 180 ± 3 kJ/mol
→ C/C=C(\C)NC.C=C(C)F: Ea = 250 ± 3 kJ/mol
→ C/C=N/C.C=C(F)CCC: Ea = 425 ± 3 kJ/mol